Isomers by computed energy, kcal/mol (gas phase, no zero-point energy; best shapes found)

isomer,energy
CCC1=NCCC1SC,0.0
C=N[C@H]1CCC[C@@H]1SC,10.8 ± 0.6
C=NC(CC)C(=C)SC,26.4 ± 0.6
C=NC(CC)/C(C)=[S+]/[CH2-],56.0 ± 0.6

isomer,energy
C#CCc1cccc([O-])c1,0.0
C#C[CH-]c1cccc(O)c1,12.4 ± 0.4
C#CCc1[c-]c(O)ccc1,34.8 ± 0.4
C#CCc1cc[c-]c(O)c1,38.5 ± 0.4

isomer,energy
O=C1CC(CO)[SiH2]N1,0.0
OCC1CC(O)=N[SiH2]1,13.2 ± 0.6
O[C@]12C[C@H](CO1)[SiH2]N2,17.6 ± 0.6
OCC1C=C(O)N[SiH2]1,24.1 ± 0.6
N[SiH2]C(C=C=O)CO,32.4 ± 0.6

isomer,energy
CC1=C(CN)CCOC1C,0.0
C[C@H]1OCC[C@]2(CN2)[C@@H]1C,8.8 ± 0.7
C=C/C(CN)=C(/C)C(C)O,14.2 ± 0.7

isomer,energy
O=C[C@]12CC[C@H](CC=N1)C2,0.0
CCC1C=CN=C(C=O)C1,10.1 ± 0.7
CCC1CC=NC(=C=O)C1,16.1 ± 0.7
C=CNC(=C=O)C/C=C/C,43.9 ± 0.7
CCC(C)/C=C\N=C=C=O,57.1 ± 0.7

isomer,energy
C#CC(=O)C(C)=O,0.0
C#CC1=C(C)OO1,81.1 ± 0.3
C=C=C1OOC1=C,83.4 ± 0.3

isomer,energy
C=CC(N)(F)CC,0.0
CCC(=N)C(C)F,0.7 ± 0.5
C/C=N/C(F)CC,1.0 ± 0.5
C/C=C(/F)C(C)N,7.3 ± 0.5
CC[C@H]1N[C@@]1(C)F,13.8 ± 0.5
CC[C@]1(F)N[C@H]1C,13.9 ± 0.5
C[CH-]/[NH+]=C(/F)CC,45.5 ± 0.5

isomer,energy
C=C(C)c1cccc([O-])c1,0.0
C=C(C)c1[c-]c(O)ccc1,35.3 ± 0.4
C=C(C)c1cc[c-]c(O)c1,37.5 ± 0.4
[CH-]=C(C)c1cccc(O)c1,47.9 ± 0.4
C=C(C)c1[c-]ccc(O)c1,48.6 ± 0.4
C=C(C)c1c[c-]cc(O)c1,48.8 ± 0.4

isomer,energy
C=N[C@]1(C)OCC[C@H]1[SiH3],0.0
C/N=C(/C)C([SiH3])CC=O,2.5 ± 0.6
C#[N+][C-](C)C([SiH3])CCO,39.7 ± 0.6

isomer,energy
[NH+]#CN(Cc1ccc(C(F)(F)F)cc1)[B-](F)(F)F,0.0
[NH+]#CN(/C=C1/C=CC(C(F)(F)F)=CC1)[B-](F)(F)F,29.1 ± 1.3
F[B-](F)(F)N1CC2=C[C@H]3[NH+]=C1[C@@H]2C=C3C(F)(F)F,76.7 ± 1.3